Calculated reaction path (gas phase, no zero-point energy; machine-learned potential, ±1.3 kcal/mol)

ON1CCC1=C=S → O/N=C1/CCC1=S ([1,3] shift of a group)

Start (Å)
O -1.86 0.52 -0.38
N -0.65 0.52 0.37
C 0.49 1.09 -0.40
C 1.35 -0.10 0.06
C 0.02 -0.75 0.39
C -0.45 -1.96 0.51
S -1.00 -3.42 0.64
H -2.50 0.88 0.24
H 0.77 2.10 -0.09
H 0.28 1.05 -1.47
H 1.94 -0.60 -0.71
H 1.96 0.10 0.94

Saddle point (Å), 36 kcal/mol above the start
O -2.21 0.15 0.51
N -0.88 0.51 0.63
C 0.92 1.11 -0.81
C 1.28 -0.04 0.07
C -0.09 -0.58 0.38
C -0.51 -1.84 0.23
S -0.95 -3.31 0.00
H -2.67 0.91 0.87
H 1.26 2.11 -0.60
H 0.49 0.91 -1.77
H 1.92 -0.79 -0.40
H 1.78 0.30 0.98

Product (Å), -23 kcal/mol from the start
O -2.23 -0.70 1.24
N -1.10 0.07 1.47
C 1.15 0.01 -1.08
C 1.05 0.70 0.31
C -0.29 0.02 0.49
C -0.22 -0.63 -0.84
S -1.16 -1.60 -1.71
H -2.74 -0.56 2.04
H 1.95 -0.72 -1.17
H 1.17 0.67 -1.94
H 1.80 0.40 1.03
H 0.99 1.79 0.27

Changing bonds at start, saddle and product (Å; atoms numbered as listed): N2-C3 1.49, 2.38, 3.40; C3-C6 3.33, 3.44, 1.53